Computed reactant, transition state and product (gas phase, electronic energies; machine-learned potential, ±0.03 eV)

CCC(=O)/C(O)=C(\C)Br → Br.C=C=C(O)C(=O)CC (loss of hydrogen bromide)

18
reactant, positions in Å
C -0.593 -2.858 -0.409
C -0.863 -1.421 -0.813
C -0.111 -0.437 0.049
O 0.627 -0.788 0.948
C -0.310 1.009 -0.271
O -1.235 1.209 -1.246
C 0.380 1.986 0.346
C 1.412 1.843 1.420
Br 0.008 3.763 -0.220
H -1.130 -3.544 -1.060
H 0.469 -3.083 -0.467
H -0.907 -3.037 0.617
H -1.924 -1.172 -0.758
H -0.582 -1.229 -1.850
H -1.304 2.158 -1.410
H 2.233 1.215 1.080
H 0.988 1.363 2.299
H 1.798 2.820 1.695

18
transition state, 2.74 eV above the reactant
C -0.882 -2.992 -0.694
C -0.965 -1.490 -0.892
C -0.126 -0.745 0.106
O 0.530 -1.258 0.978
C -0.140 0.776 -0.056
O -0.974 1.266 -0.961
C 0.710 1.397 0.729
C 1.607 1.984 1.581
Br 0.041 4.073 -0.289
H -1.496 -3.499 -1.435
H 0.143 -3.342 -0.794
H -1.230 -3.275 0.297
H -1.987 -1.118 -0.804
H -0.639 -1.186 -1.888
H -0.849 2.255 -0.955
H 2.661 1.909 1.336
H 1.342 2.043 2.631
H 1.210 3.002 1.064

18
product, 1.46 eV relative to the reactant
C -0.945 -3.069 -0.734
C -0.952 -1.558 -0.860
C -0.069 -0.894 0.165
O 0.559 -1.508 0.997
C 0.013 0.604 0.100
O -0.809 1.165 -0.841
C 0.830 1.258 0.897
C 1.676 1.844 1.705
Br -0.039 4.598 -0.477
H -1.577 -3.517 -1.498
H 0.063 -3.461 -0.844
H -1.309 -3.378 0.243
H -1.957 -1.144 -0.753
H -0.618 -1.229 -1.847
H -0.693 2.122 -0.841
H 2.706 2.007 1.412
H 1.376 2.162 2.696
H 0.705 3.796 0.433

Bond lengths, start to saddle to product (Å; atoms in order): C7-Br9 1.90, 2.94, 3.72; C8-H18 1.09, 1.21, 2.52; Br9-H18 2.79, 2.08, 1.42


C[C@]1(N2C[SiH2]2)C[C@@](F)(Cl)C1 → CC1([NH+]2C[SiH-]2)CC(F)(Cl)C1 ([1,2] hydrogen shift)

21
reactant, positions in Å
C 1.647 -0.609 0.261
C 0.359 0.171 0.085
N -0.808 -0.655 -0.123
C -0.909 -1.652 -1.226
Si -1.479 -2.105 0.459
C 0.391 1.317 -0.967
C -0.230 2.246 0.079
F 0.420 3.436 0.237
Cl -1.943 2.606 -0.177
C 0.047 1.221 1.182
H 1.581 -1.253 1.140
H 1.848 -1.236 -0.609
H 2.493 0.064 0.390
H 0.023 -2.106 -1.561
H -1.568 -1.368 -2.039
H -0.661 -3.072 1.210
H -2.871 -2.072 0.921
H 1.401 1.651 -1.198
H -0.180 1.150 -1.876
H -0.772 0.989 1.855
H 0.935 1.518 1.739

21
transition state, 1.97 eV above the reactant
C 1.518 -0.614 0.262
C 0.212 0.123 0.054
N -0.963 -0.627 -0.388
C -0.846 -1.704 -1.277
Si -1.358 -2.604 0.362
C 0.309 1.369 -0.889
C -0.341 2.215 0.208
F 0.367 3.334 0.542
Cl -2.003 2.715 -0.129
C -0.207 1.067 1.211
H 1.450 -1.311 1.094
H 1.825 -1.164 -0.627
H 2.299 0.112 0.486
H 0.156 -2.007 -1.566
H -1.573 -1.713 -2.080
H 0.001 -2.847 0.947
H -1.740 -1.152 0.797
H 1.337 1.688 -1.048
H -0.226 1.301 -1.829
H -1.108 0.791 1.752
H 0.610 1.267 1.901

21
product, 0.40 eV relative to the reactant
C 1.508 -0.748 0.412
C 0.249 0.057 0.203
N -0.919 -0.782 -0.117
C -0.923 -1.597 -1.367
Si -1.401 -2.678 0.148
C 0.347 1.269 -0.770
C -0.362 2.120 0.286
F 0.187 3.334 0.539
Cl -2.091 2.370 -0.060
C -0.114 1.043 1.344
H 1.412 -1.395 1.281
H 1.741 -1.372 -0.450
H 2.339 -0.061 0.572
H 0.069 -1.665 -1.794
H -1.657 -1.245 -2.084
H 0.037 -3.066 0.408
H -1.757 -0.213 -0.073
H 1.371 1.615 -0.890
H -0.138 1.171 -1.737
H -0.941 0.776 1.996
H 0.763 1.306 1.933

Changing bonds at start, saddle and product (Å; atoms numbered as listed): Si5-H17 1.47, 1.56, 2.50; N3-H17 2.71, 1.51, 1.01


CNC[C@@H]1C[C@@H]1C → C/C=C/CCNC

20
reactant, positions in Å
C 0.059 -1.905 -2.162
N -0.173 -0.625 -1.512
C 0.762 -0.385 -0.422
C 0.610 1.006 0.123
C 0.888 1.292 1.574
C -0.519 1.364 1.048
C -1.546 0.350 1.473
H 1.094 -2.041 -2.506
H -0.167 -2.708 -1.461
H -0.607 -2.008 -3.015
H -0.079 0.118 -2.192
H 0.564 -1.121 0.358
H 1.807 -0.541 -0.736
H 0.907 1.785 -0.570
H 1.130 0.443 2.201
H 1.400 2.206 1.831
H -0.910 2.364 0.915
H -2.306 0.216 0.704
H -1.095 -0.623 1.662
H -2.036 0.667 2.393

20
transition state, 2.96 eV above the reactant
C -0.612 -0.478 -2.862
N -0.217 0.378 -1.755
C 0.996 -0.113 -1.098
C 1.374 0.734 0.061
C 0.619 0.593 1.322
C -0.643 -0.034 1.488
C -1.280 -0.173 2.829
H 0.197 -0.671 -3.578
H -0.944 -1.440 -2.469
H -1.447 -0.028 -3.393
H -0.045 1.316 -2.089
H 0.755 -1.126 -0.742
H 1.834 -0.213 -1.801
H 2.337 1.219 0.112
H 1.415 -0.248 1.367
H 0.913 1.279 2.113
H -1.107 -0.506 0.634
H -1.319 -1.214 3.162
H -0.735 0.392 3.586
H -2.310 0.188 2.821

20
product, -0.27 eV relative to the reactant
C -0.561 -0.502 -2.812
N -0.159 0.221 -1.618
C 0.962 -0.419 -0.949
C 1.490 0.406 0.211
C 0.597 0.522 1.414
C -0.627 0.010 1.540
C -1.462 0.134 2.774
H 0.265 -0.685 -3.512
H -0.970 -1.471 -2.522
H -1.342 0.048 -3.332
H 0.105 1.166 -1.868
H 0.624 -1.393 -0.586
H 1.790 -0.616 -1.647
H 1.737 1.410 -0.150
H 2.442 -0.028 0.530
H 1.015 1.073 2.251
H -1.069 -0.510 0.699
H -1.699 -0.848 3.186
H -0.948 0.710 3.544
H -2.411 0.624 2.556

Bond lengths, start to saddle to product (Å; atoms in order): C4-C6 1.50, 2.59, 2.53; C5-H15 1.08, 1.16, 2.12; C4-H15 2.22, 1.63, 1.09